Easiest reactions found, calculated (electronic energies, gas phase; products apart)

{"reactant": "C=CC1=C2CC(=C)N2O1", "reactions_ev": [{"product": "C=CC(=O)C1=NC(=C)C1", "barrier": 0.22, "reaction_energy": -3.39, "error": 0.03, "type": "ring opening"}]}

{"reactant": "C/C=C1\\N=CN=N1", "reactions_ev": [{"product": "C=Cc1nnc[nH]1", "barrier": 1.94, "reaction_energy": -0.7, "error": 0.02, "type": "hydrogen shift"}, {"product": "CC1C2=NN=CN21", "barrier": 1.96, "reaction_energy": 1.84, "error": 0.02, "type": "ring closure (ring of 3)"}, {"product": "CC#C/N=C\\N=N", "barrier": 4.68, "reaction_energy": 2.15, "error": 0.1}]}

{"reactant": "OCCN(O)S", "reactions_ev": [{"product": "O.OCCN=S", "barrier": 1.69, "reaction_energy": -0.44, "error": 0.09, "type": "loss of water"}, {"product": "O=NCCO.S", "barrier": 2.21, "reaction_energy": 0.56, "error": 0.09, "type": "loss of hydrogen sulfide"}, {"product": "C=CN(O)S.O", "barrier": 3.21, "reaction_energy": 0.46, "error": 0.02, "type": "loss of water"}]}